Calculated reactions, lowest barriers found (electronic energies, gas phase; products apart; machine-learned potential, ±0.8 kcal/mol)

Reactions of CC(C)(F)C(C)(Cl)CC(=S)Cl

| product | barrier (kcal/mol) | reaction energy (kcal/mol) | kind |
|---|---|---|---|
| CC(C)(F)C(C)(Cl)C=C=S.Cl | 45 | 19 | loss of hydrogen chloride |
| C/C(=C\C(=S)Cl)C(C)(C)F.Cl | 52 | 16 | loss of hydrogen chloride |
| C=C(Cl)C(C)(C)F.C=C(S)Cl | 54 | 30 |  |
| C/C(=C/C(=S)Cl)C(C)(C)F.Cl | 59 | 18 | loss of hydrogen chloride |
| CC(C)(F)C(C)(Cl)/C=C(/S)Cl | 60 | 7 | [1,3] hydrogen shift |
| C=C(C)C(C)(Cl)CC(=S)Cl.F | 60 | 15 | loss of hydrogen fluoride |
| C[C@]1(Cl)CC(=S)C[C@@]1(C)F.Cl | 65 | -2 | loss of hydrogen chloride |
| CC(F)(Cl)C(C)(C)CC(=S)Cl | 73 | 0 |  |
| C[C@@H]([C@@H](Cl)C(=S)Cl)C(C)(C)F | 76 | 4 |  |